Calculated relative energies of isomers, kcal/mol (electronic energies, gas phase; best shapes found; machine-learned potential)

isomer,energy
CCCOC(=O)CP(=O)(OC)OC,0.0
CCCO/C(O)=C/P(=O)(OC)OC,11.9 ± 0.9
CCCOC(=O)C=P(O)(OC)OC,28.9 ± 0.9

isomer,energy
C/C=C/CCOC=O,0.0
C[C@H]1C[C@@H]2CO[C@H]1O2,1.4 ± 0.3
CC/C=C\COC=O,2.7 ± 0.3
C[C@H]1C=CCO[C@H]1O,3.7 ± 0.3
CC(C=O)/C=C\CO,13.5 ± 0.3
C[C@@H]1[C@H]2OCC[C@@H]1O2,18.4 ± 0.3

isomer,energy
C[SiH2]/[O+]=C(/C)O,0.0
C/[O+]=C(/C)O[SiH3],19.3 ± 0.4
C/C=[O+]/C[SiH2]O,26.1 ± 0.4
C/C(O)=[O+]/C[SiH3],48.7 ± 0.4

isomer,energy
N/N=C/C1CC1,0.0
N=NCC1CC1,7.0 ± 0.4
N=[NH+][CH-]C1CC1,20.6 ± 0.4

isomer,energy
CC(=O)NCOC(=O)CS(C)(=O)=O,0.0
C/C(O)=N\COC(=O)CS(C)(=O)=O,14.3 ± 0.9
CC(=O)NCO/C(O)=C/S(C)(=O)=O,15.6 ± 0.9
CC(=O)NCOC(=O)C=S(C)(=O)O,32.7 ± 0.9
C=S(=O)(O)CC(=O)OCNC(C)=O,44.2 ± 0.9

isomer,energy
CSc1ccc(C(N)=O)o1,0.0
CSc1ccc(C(=N)O)o1,11.7 ± 0.7
CO/C(=C\C=C=S)C(N)=O,34.8 ± 0.7
CSC1(N)C=CC(=C=O)O1,46.8 ± 0.7

isomer,energy
O=C(COO)OCCl,0.0
OC1(OCCl)COO1,19.4 ± 0.6
OO/C=C(/O)OCCl,27.2 ± 0.6

isomer,energy
C/C=C1/[C@@H](C)C(=O)[C@@H](F)[C@@H]1Cl,0.0
CCC(/C=C/F)=C(\C)C(=O)Cl,7.0 ± 0.8
C/C=C(/C(C)=C=O)C(Cl)CF,17.9 ± 0.8
C=C(C=O)/C(=C/C)C(Cl)CF,19.1 ± 0.8
C=C[C@]1([C@H](Cl)CF)C(C)=C1O,54.4 ± 0.8

isomer,energy
CC(Cl)OC(=O)C[Si](C)(C)C,0.0
C[Si](C)(C)CC(=O)OCCCl,4.0 ± 0.8
C[Si](C)(C)/C=C(\O)OCCCl,28.3 ± 0.8

isomer,energy
C[Si](C)(C)c1ccc(B(O)O)o1,0.0
C[Si](C)(C)C#CCC(=O)B(O)O,29.8 ± 0.9
C[Si](C)(C)C=C=CC(=O)B(O)O,31.6 ± 0.9
C[Si](C)(C)C(=O)CC#CB(O)O,35.8 ± 0.9
C[Si](C)(C)C(=O)C=C=CB(O)O,36.0 ± 0.9
C[Si](C)(C)C1=CCC2(OB2O)O1,49.5 ± 0.9
C[Si]1(C)C[C@]12C=C[C@H](B(O)O)O2,50.1 ± 0.8
C[Si](C)(C)[C@]1(O)OB(O)C2=C[C@@H]21,71.4 ± 0.8